Calculated barriers (gas phase, electronic energies; relative to separate molecules; closed-shell steps only; machine-learned potential)

reactant: CC(=O)C/C=C/C#N.CNC
product: CC(=O)CC(CC#N)N(C)C
barrier: 30.3 ± 0.8 kcal/mol

reactant: CC(=O)C/C=C/C#N.CNC
product: CC(=O)CCC(C#N)N(C)C
barrier: 50.2 ± 0.8 kcal/mol

reactant: CC(=O)C/C=C/C#N.CNC
product: CC(=O)CCC=C=NN(C)C
barrier: 87.4 ± 0.8 kcal/mol

reactant: CC(=O)C/C=C/C#N.CNC
product: CNCC(C#N)CCC(C)=O
barrier: 88.6 ± 0.8 kcal/mol

reactant: CBC.CS(=O)(=O)/C=C/C#N
product: CB(C)OS(C)(=O)=CCC#N
barrier: 13.0 ± 0.8 kcal/mol

reactant: CBC.CS(=O)(=O)/C=C/C#N
product: CB(C)C(C=C=N)S(C)(=O)=O
barrier: 53.0 ± 0.8 kcal/mol

reactant: CBC.CS(=O)(=O)/C=C/C#N
product: C[BH-]1CC(C#N)C1S(C)(=O)=[OH+]
barrier: 64.4 ± 0.8 kcal/mol

reactant: CBC.N#C/C=C\C(=O)O
product: CB(C)/N=C\C=C/C(=O)O
barrier: 12.2 ± 0.7 kcal/mol

reactant: CBC.N#C/C=C\C(=O)O
product: CB(C)N=C=CCC(=O)O
barrier: 30.9 ± 0.7 kcal/mol

reactant: CBC.N#C/C=C\C(=O)O
product: CB(C)C(C=C=N)C(=O)O
barrier: 55.8 ± 0.7 kcal/mol

reactant: CBC.N#C/C=C\S
product: CB(C)S/C=C\C#N.[H][H]
barrier: 13.1 ± 0.6 kcal/mol

reactant: CBC.N#C/C=C\S
product: C.CBS/C=C\C#N
barrier: 20.7 ± 0.6 kcal/mol

reactant: CBC.N#C/C=C\S
product: CB(C)C(=N)/C=C\S
barrier: 28.8 ± 0.6 kcal/mol

reactant: CBC.N#C/C=C\S
product: CB[C@H](S)[C@@H](C)C#N
barrier: 31.2 ± 0.6 kcal/mol

reactant: CBC.N#C/C=C\S
product: CB(C)N=C=CCS
barrier: 37.6 ± 0.6 kcal/mol

reactant: CBC.N#C/C=C/Cl
product: CB(C)C(Cl)CC#N
barrier: 11.5 ± 0.6 kcal/mol

reactant: CBC.N#C/C=C/Cl
product: CB(C)C(=N)/C=C/Cl
barrier: 29.9 ± 0.6 kcal/mol

reactant: CBC.N#C/C=C/Cl
product: CB(C)N=C=CCCl
barrier: 30.6 ± 0.6 kcal/mol

reactant: CBC.N#C/C=C/Cl
product: CB(C)C(Cl)C=C=N
barrier: 54.7 ± 0.6 kcal/mol

reactant: CBC.N#C/C=C/B(O)O
product: CB(C)C(CC#N)B(O)O
barrier: 5.5 ± 0.7 kcal/mol

reactant: CBC.N#C/C=C/B(O)O
product: CB(C)/N=C\C=C\B(O)O
barrier: 13.2 ± 0.7 kcal/mol

reactant: CBC.N#C/C=C/B(O)O
product: CB(C)OB(O)/C=C/C#N.[H][H]
barrier: 19.4 ± 0.7 kcal/mol

reactant: CBC.N#C/C=C/B(O)O
product: CB[C@H](B(O)O)[C@H](C)C#N
barrier: 26.7 ± 0.7 kcal/mol

reactant: CBC.N#C/C=C/B(O)O
product: CBCC(C=C=N)B(O)O
barrier: 71.0 ± 0.7 kcal/mol

reactant: C=CC#N.CBC
product: CB(C)C(C)C#N
barrier: 4.6 ± 0.5 kcal/mol

reactant: C=CC#N.CBC
product: CB(C)CCC#N
barrier: 7.2 ± 0.5 kcal/mol

reactant: C=CC#N.CBC
product: C=C/C=N\B(C)C
barrier: 8.8 ± 0.5 kcal/mol

reactant: C=CC#N.CBC
product: CBC(C#N)CC
barrier: 20.1 ± 0.5 kcal/mol

reactant: C=CC#N.CBC
product: CBCC(C)C#N
barrier: 25.4 ± 0.5 kcal/mol

reactant: C=CC#N.CBC
product: C=C/C(C)=N\BC
barrier: 25.4 ± 0.5 kcal/mol

reactant: C=CC#N.CBC
product: CC=C=NB(C)C
barrier: 30.8 ± 0.5 kcal/mol

reactant: CBC.N#C/C=C\CN
product: CB(C)C(C#N)CCN
barrier: 3.4 ± 0.6 kcal/mol

reactant: CBC.N#C/C=C\CN
product: CB(C)N=C=CCCN
barrier: 31.5 ± 0.6 kcal/mol

reactant: CC(C)(C)/C=C\C#N.CCO
product: C[C@H](O)[C@@H](CC#N)C(C)(C)C
barrier: 84.1 ± 0.8 kcal/mol

reactant: CC(=O)O/C=C\C#N.CCO
product: CCOC(=N)/C=C\OC(C)=O
barrier: 53.0 ± 0.8 kcal/mol

reactant: CC(=O)O/C=C\C#N.CCO
product: CC(=O)OC=C=C=N.CCO
barrier: 68.2 ± 0.8 kcal/mol

reactant: CCO.N#C/C=C/c1ccc(N)cc1
product: C[C@H](O)[C@H](C#N)Cc1ccc(N)cc1
barrier: 60.7 ± 2.2 kcal/mol

reactant: CCO.N#C/C=C\O
product: CCOC(O)CC#N
barrier: 42.3 ± 0.6 kcal/mol

reactant: CCO.N#C/C=C\O
product: CCO.N=C=C=CO
barrier: 72.8 ± 0.6 kcal/mol